Calculated reactions, lowest barriers found (electronic energies, gas phase; relative to separate molecules)

**O=[O+][O-].c1c[nH]c(C2CO2)c1**
- C1=C[C@@H]2OOO[C@]2([C@H]2CO2)N1: barrier 11 ± 3 kJ/mol, energy change -162 ± 3 kJ/mol
- OOOC1C=C/C(=C2\CO2)N1: barrier 87 ± 9 kJ/mol, energy change -70 ± 3 kJ/mol